Computed activation energies (electronic energies, gas phase; relative to separate molecules; closed-shell steps only; from a machine-learned potential)

reaction, barrier (kJ/mol)
C=CCN=N.CCOCCO -> CCOCCOC(C)CN=N | 250 ± 3
CCN1OC(C)CSSC1=S -> C=C.CC1CSSC(S)=NO1 | 235 ± 3
CCN1OC(C)CSSC1=S -> C=CCSSC(=S)N(O)CC | 254 ± 3
CCN1OC(C)CSSC1=S -> C/C=N\C(=S)SSCC(C)O | 262 ± 3
CCN1OC(C)CSSC1=S -> CCN(OC(C)C=S)C(=S)S | 291 ± 3
Cl[C@@H]1C[C@@H]2SN2C1 -> SC1=NCC(Cl)C1 | 162 ± 9
Cl[C@@H]1C[C@@H]2SN2C1 -> S[C@H]1C[C@@H](Cl)C=N1 | 199 ± 9
CNC(C)(C=O)C1(C)CC1 -> C/C(=C\O)C1(C)CC1.C=N | 227 ± 3
CNC(C)(C=O)C1(C)CC1 -> C=C1CC1.CN/C(C)=C/O | 264 ± 3
CNC(C)(C=O)C1(C)CC1 -> C/N=C(\C)C1(C)CC1.[C-]#[O+].[H][H] | 290 ± 3
CNC(C)(C=O)C1(C)CC1 -> C=C(NC)C1(C)CC1.C=O | 330 ± 3
CNC(C)(C=O)C1(C)CC1 -> C.C/N=C(\C=O)C1(C)CC1 | 428 ± 3
CC(=S)/C(C)=N\C1CC1 -> C/C(S)=C(\C)N=C1CC1 | 155 ± 3
CC(=S)/C(C)=N\C1CC1 -> CC(=S)C1(C)CCC=N1 | 210 ± 9
CC(=S)/C(C)=N\C1CC1 -> C=C(S)/C(C)=N\C1CC1 | 247 ± 3
C#CC=C=CC(C)(C)S -> C#C/C=C/C1SC1(C)C | 146 ± 3